Computed reactions and their energies (electronic energies, gas phase; relative to separate molecules; from a machine-learned potential, ±1.8 kJ/mol)

NN([SiH3])C#CO

| product | reaction energy (kJ/mol) |
|---|---|
| N[N+](=[SiH2])/[C-]=C/O | 90 |
| NN=C=C(O)[SiH3] | -43 |
| N=[N+]([SiH3])/[C-]=C/O | 28 |
| N[N+]([SiH3])=C=C[O-] | -20 |

O=C1[BH2-][SH+]C1.O=NSC1CN1

| product | reaction energy (kJ/mol) |
|---|---|
| O=NSC1C[NH+]1CC(=O)[BH2-]S | -45 |
| O=NSC1CN1C1(O)[BH2-][SH+]C1 | -59 |